Computed reactions, easiest found (gas phase, no zero-point energy; products apart; from a machine-learned potential)

N[C@]12CC1=CC[C@@H](Cl)C2
  C=C1[C@H]2C[C@@H](Cl)C[C@@]12N   barrier 0.83 ± 0.09 eV, reaction energy -0.26 ± 0.03 eV
  N=C1CC=CCC(Cl)C1   barrier 2.27 ± 0.03 eV, reaction energy -1.39 ± 0.03 eV
  Cl.NC12CC=CC=C1C2   barrier 2.39 ± 0.03 eV, reaction energy 0.78 ± 0.03 eV
  NC1=CC=CCC(Cl)C1   barrier 2.83 ± 0.03 eV, reaction energy -1.47 ± 0.03 eV

* * *

C=CC(C#CC)(ON)C(=C)C
  C=CC(C#CC)=C(C)C.N=O   barrier 1.58 ± 0.03 eV, reaction energy 0.62 ± 0.03 eV
  C=CC(=C=CC)C(=C)C.N=O   barrier 1.96 ± 0.03 eV, reaction energy 0.84 ± 0.03 eV
  C=C1CCCC1(C#CC)ON   barrier 2.84 ± 0.09 eV, reaction energy -0.80 ± 0.03 eV
  C#CC.CC#C/C(=C/C)ON   barrier 3.01 ± 0.03 eV, reaction energy 1.33 ± 0.03 eV
  C=C(C)N.C=CC(=O)C#CC   barrier 3.20 ± 0.09 eV, reaction energy -1.55 ± 0.03 eV

* * *

FC([SiH3])S
  F.[SiH3]C=S   barrier 2.08 ± 0.01 eV, reaction energy 0.48 ± 0.01 eV
  FC1[SiH2]S1.[H][H]   barrier 2.67 ± 0.01 eV, reaction energy 0.77 ± 0.01 eV
  F.[SiH2]=CS   barrier 2.83 ± 0.01 eV, reaction energy 1.15 ± 0.01 eV
  FC[SiH2]S   barrier 2.85 ± 0.01 eV, reaction energy -1.01 ± 0.01 eV

* * *

C[C@H]1C=N[C@@](C)(Br)O1
  Br.C=C1N=CC(C)O1   barrier 1.27 ± 0.02 eV, reaction energy 0.87 ± 0.03 eV
  CC1=N[C@H](C)[C@H](Br)O1   barrier 2.53 ± 0.03 eV, reaction energy -0.28 ± 0.02 eV
  C=C(Br)/N=C\C(C)O   barrier 2.99 ± 0.02 eV, reaction energy 1.06 ± 0.02 eV
  C=C/C=N\C(C)(O)Br   barrier 3.13 ± 0.02 eV, reaction energy 0.69 ± 0.02 eV
  C.Cc1cnc(Br)o1   barrier 3.43 ± 0.02 eV, reaction energy 0.41 ± 0.02 eV